Lowest calculated barriers found (gas phase, electronic energies; products apart; closed-shell steps only)

Start: CC1=NC(C)(C)CC(C)N1
- C=C1[N-]C(C)(C)CC(C)[NH2+]1: barrier 334 ± 3 kJ/mol   energy change 239 ± 3 kJ/mol
- C/C=N/C(C)(C)CC(C)=N: barrier 392 ± 9 kJ/mol   energy change 100 ± 3 kJ/mol
- C.CC1CC(C)(C)N=C=N1: barrier 421 ± 3 kJ/mol   energy change 221 ± 3 kJ/mol